[R]C(=C)C with methanethiol (addition): calculated barriers for 10 substituents R (gas phase, electronic energies; relative to separate molecules; lowest routes found; machine-learned potential, ±0.02 eV)

R = oxiranyl: C=C(C)C1CO1.CS → CSC(C)(C)C1CO1

| R | barrier relative to R = H (eV) | reaction energy (eV) |
|---|---|---|
| phenoxy | -0.26 | -0.91 |
| 4-chlorophenyl | -0.21 | -0.95 |
| 4-pyridyl | -0.16 | -0.95 |
| phenyl | -0.11 | -0.95 |
| chloromethyl | -0.08 | -1.05 |
| dihydroxyboryl | -0.08 | -1.03 |
| oxiranyl | -0.05 | -1.03 |
| H | 0.00 | -1.06 |
| chloro | 0.04 | -1.06 |
| allyl | 0.09 | -0.98 |
(R = H: 1.90 eV)